[1,3] shift of a group, calculated barrier and reaction energy (gas phase, no zero-point energy; closed-shell steps only)

barrier, reaction energy in kcal/mol
C[SiH2]C/C(N)=N/O | C=C(N)N(O)[SiH2]C | 31.5 ± 0.5 | +10.7 ± 0.5
N#CSC[C@@H]1C[C@H](Br)O[C@@H]1S | S=C=NC[C@@H]1C[C@H](Br)O[C@@H]1S | 68.9 ± 0.8 | -3.4 ± 0.8
CC1=C=COC(C)(C)C1=O | CC1=C(C=O)C(C)(C)C1=O | 40.0 ± 2.0 | -35.5 ± 0.4
CC/C(C)=C(\C)OC#N | CCC(C)(C#N)C(C)=O | 60.1 ± 0.7 | -29.9 ± 0.6
C=CO/C(F)=C/C | C/C=C(\F)CC=O | 75.0 ± 0.5 | -15.8 ± 0.5
C=C(C)C1=C(Cl)CCC1 | C=C(C)C1(C(=C)Cl)CC1 | 79.1 ± 2.1 | +26.2 ± 0.6
C=C=C(S)N(C)C | C=C(C)/C(S)=N/C | 70.8 ± 0.5 | -30.7 ± 0.5
CN(C#[NH+])CN | C[NH2+]CN=C=N | 56.3 ± 0.5 | -6.5 ± 0.4
CCO/C(C)=C\S | CCC(S)C(C)=O | 72.6 ± 0.5 | -21.2 ± 0.5
CC/C(C)=C(\C)OCF | CCC(C)(CF)C(C)=O | 77.3 ± 0.7 | -16.3 ± 0.6
C=CNOC(C)CF | CC(CF)OCC=N | 45.1 ± 2.1 | -32.8 ± 0.6
CP/C(C)=C(/CBr)NO | CPC(C)(O)C(=N)CBr | 43.9 ± 0.6 | -40.2 ± 0.6
C=C(CC)OC(C)[SiH2]C | CCC(=O)CC(C)[SiH2]C | 66.0 ± 0.6 | -21.6 ± 0.6
C1=N[C@H]2C=C[C@H]2N=1 | C1=CC2N=C2N=C1 | 19.8 ± 0.5 | -39.4 ± 0.5
FC(Cl)=C=C(F)C1CC1 | FC1=CCC/C1=C(\F)Cl | 50.3 ± 0.7 | -41.7 ± 0.6